Lowest calculated barriers found (gas phase, no zero-point energy; reactants and products apart; closed-shell steps only)

reaction, reaction energy, barrier (kcal/mol)
O=C(O)C[SiH2]OCC1CC1>>C=C(O)O[SiH2]OCC1CC1,3.1 ± 0.7,31.3 ± 0.7
O=C(O)C[SiH2]OCC1CC1>>O.O=C=C[SiH2]OCC1CC1,29.0 ± 0.7,74.3 ± 0.7
O=C(O)C[SiH2]OCC1CC1>>C=[SiH]OCC1CC1.O=CO,51.1 ± 0.7,81.1 ± 0.7
O=C(O)C[SiH2]OCC1CC1>>O[C@H]1C[SiH2]O[C@@H](C2CC2)O1,13.3 ± 0.7,86.2 ± 0.7
O=C(O)C[SiH2]OCC1CC1>>C[SiH](OCC1CC1)C(=O)O,-2.2 ± 0.7,111.1 ± 2.1
BrCC1C=N1.C/C=C/CC=O>>C=C[C@H](CC=O)[C@H]1N[C@@H]1CBr,-32.2 ± 0.8,19.7 ± 0.8
BrCC1C=N1.C/C=C/CC=O>>CC[C@H](CC=O)[C@@H]1N=C1CBr,-29.6 ± 0.8,26.0 ± 0.8
CCC(=S)C#CC(=O)F>>CCC(=S)C1=C(F)C1=O,25.0 ± 0.6,55.0 ± 0.6
CCC(=S)C#CC(=O)F>>C=C.O=C(F)C=C=C=S,26.1 ± 0.6,56.9 ± 0.7
CCC(=S)C#CC(=O)F>>C/C=C1/SC1=C=C(O)F,34.0 ± 0.6,74.7 ± 0.6
CCC(=S)C#CC(=O)F>>CC1SC1=C=CC(=O)F,0.1 ± 0.6,78.2 ± 2.1
CCC(=S)C#CC(=O)F>>O=C(F)C1=C=C(S)CC1,20.8 ± 2.1,106.7 ± 0.6